Partners for ClC1CO1: lowest computed barriers found (gas phase, no zero-point energy; relative to separate molecules; closed-shell steps only; ±2 kJ/mol)

- methanol → COCC(O)Cl (barrier 165 kJ/mol, reaction energy -139 kJ/mol)
- diazomethane → C=[N+](Cl)[N-]CC=O (barrier 127 kJ/mol, reaction energy +13 kJ/mol)
- phosphine → ClC1C[PH3]O1 (barrier 187 kJ/mol, reaction energy -82 kJ/mol)
- methyl hydroperoxide → COOCC(O)Cl (barrier 168 kJ/mol, reaction energy -140 kJ/mol)